Computed reactions, easiest found (gas phase, no zero-point energy; products apart; closed-shell steps only; machine-learned potential, ±1.5 kJ/mol)

# C[C@H]1CC[C@](C)(O)[C@H]1C

| product | barrier (kJ/mol) | reaction energy (kJ/mol) |
|---|---|---|
| CC1=C(C)C(C)CC1.O | 268 | 32 |
| C=C1CC[C@H](C)[C@@H]1C.O | 275 | 55 |
| CC[C@H](C)[C@H](C)C(C)=O | 340 | 7 |
| CCC(C)CCC(C)=O | 340 | 7 |